Lowest calculated barriers found (gas phase, no zero-point energy; reactants and products apart; closed-shell steps only)

# CC(CO)=C1CC1

| product | barrier (kcal/mol) | reaction energy (kcal/mol) |
|---|---|---|
| CC1(C2CC2)CO1 | 67.2 ± 0.3 | -2.0 ± 0.3 |
| C=C(C)C1=CC1.O | 77.4 ± 0.3 | 21.9 ± 0.3 |

---

# CCC(C)C1(C)OO1

| product | barrier (kcal/mol) | reaction energy (kcal/mol) |
|---|---|---|
| CCC(C)OC(C)=O | 31.7 ± 2.0 | -79.9 ± 0.3 |
| CCC(C)/C(C)=[O+]/[O-] | 44.7 ± 0.3 | 21.9 ± 0.3 |
| C=C(OO)C(C)CC | 65.2 ± 0.3 | 5.5 ± 0.3 |
| CC/C(C)=C(/C)OO | 65.9 ± 0.3 | 5.5 ± 0.3 |

---

# C=C(OC(C)=N)C(=O)O

| product | barrier (kcal/mol) | reaction energy (kcal/mol) |
|---|---|---|
| CC#N.CC(=O)C(=O)O | 34.9 ± 0.7 | -3.9 ± 0.6 |
| C=C1OC(C)(N)OC1=O | 40.6 ± 0.6 | -7.5 ± 0.6 |
| C=C(O)C(=O)O.CC#N | 52.6 ± 0.6 | 1.7 ± 0.6 |
| C=C1NC(O)(O)C(=C)O1 | 64.5 ± 0.6 | 16.5 ± 0.6 |

---

# C#CC1(C)NS1.SC1CONS1

| product | barrier (kcal/mol) | reaction energy (kcal/mol) |
|---|---|---|
| C=C(S[C@@H]1CONS1)[C@@]1(C)NS1 | 42.6 ± 0.9 | -38.8 ± 0.8 |
| CC1=C(CSC2CONS2)SN1 | 53.8 ± 2.2 | -40.7 ± 0.9 |

---

# CC(=N)N(C)OCS

| product | barrier (kcal/mol) | reaction energy (kcal/mol) |
|---|---|---|
| C/N=C(\C)N.O=CS | 38.7 ± 0.6 | -31.7 ± 0.6 |
| C/N=C(/C)N.O=CS | 44.7 ± 0.6 | -33.0 ± 0.6 |
| C=NC(C)=N.OCS | 59.4 ± 0.6 | -14.3 ± 0.6 |
| C/N=C(/C)NS.C=O | 62.7 ± 2.1 | -7.1 ± 0.6 |
| C=S.CC(=N)N(C)O | 64.5 ± 0.6 | 17.9 ± 0.6 |

---

# CON(C)C(C)(Br)Br

| product | barrier (kcal/mol) | reaction energy (kcal/mol) |
|---|---|---|
| Br.C=C(Br)N(C)OC | 26.1 ± 0.6 | 21.2 ± 0.6 |
| COC(C)(Br)N(C)Br | 49.3 ± 0.7 | -14.2 ± 0.6 |
| C=NC(C)(Br)Br.CO | 59.4 ± 0.6 | -15.1 ± 0.6 |
| CN=C(Br)Br.COC | 97.0 ± 0.6 | -6.8 ± 0.6 |